Computed reactions, easiest found (gas phase, electronic energies; products apart; closed-shell steps only)

{"reactant": "C/N=C(\\F)C1=C(O)CC1", "reactions_ev": [{"product": "CN/C(F)=C1/CCC1=O", "barrier": 0.32, "reaction_energy": -0.16, "error": 0.03, "type": "[1,5] hydrogen shift"}, {"product": "CN=C=C1CCC1=O.F", "barrier": 0.93, "reaction_energy": 0.82, "error": 0.03, "type": "loss of hydrogen fluoride"}, {"product": "C=C(O)C(=C)/C(F)=N/C", "barrier": 1.73, "reaction_energy": 0.04, "error": 0.03, "type": "ring opening"}, {"product": "CN/C(F)=C1/CC=C1O", "barrier": 3.31, "reaction_energy": 0.78, "error": 0.03, "type": "[1,5] hydrogen shift"}]}

---

{"reactant": "CCOC1NC1=C=C(C)Cl", "reactions_ev": [{"product": "CCOC(=N)C=C=C(C)Cl", "barrier": 2.26, "reaction_energy": -1.73, "error": 0.03}, {"product": "CC(Cl)=C=C1C=N1.CCO", "barrier": 2.32, "reaction_energy": 1.12, "error": 0.03, "type": "loss of ethanol"}, {"product": "C=C(Cl)C#CC(N)OCC", "barrier": 2.36, "reaction_energy": -0.88, "error": 0.03}]}

---

{"reactant": "CC=C=C(O)C(O)(S)CF", "reactions_ev": [{"product": "C/C=C\\[C@@]1(O)S[C@@]1(O)CF", "barrier": 1.4, "reaction_energy": -0.72, "error": 0.03}, {"product": "CC=C=C(O)C(=S)CF.O", "barrier": 1.62, "reaction_energy": 0.5, "error": 0.03, "type": "loss of water"}, {"product": "CC=C=C(O)C(=O)CF.S", "barrier": 2.02, "reaction_energy": 0.24, "error": 0.03, "type": "loss of hydrogen sulfide"}, {"product": "C/C=C\\C(=O)C(O)(S)CF", "barrier": 2.15, "reaction_energy": -1.14, "error": 0.03, "type": "[1,3] hydrogen shift"}, {"product": "CCC#CO.O=C(S)CF", "barrier": 2.21, "reaction_energy": 0.76, "error": 0.03}, {"product": "CC#C/C(O)=C(\\O)CF.S", "barrier": 2.23, "reaction_energy": 0.66, "error": 0.03, "type": "loss of hydrogen sulfide"}, {"product": "CCC1=C(O)C(O)(CF)S1", "barrier": 2.82, "reaction_energy": -0.82, "error": 0.03}, {"product": "CCC#CO.O/C(S)=C\\F", "barrier": 2.91, "reaction_energy": 1.55, "error": 0.03}, {"product": "CC=C=CO.OC(=S)CF", "barrier": 3.04, "reaction_energy": 0.57, "error": 0.03}]}

---

{"reactant": "C=CCC([O-])C=C", "reactions_ev": [{"product": "C=[C-]CC(O)C=C", "barrier": 0.98, "reaction_energy": 0.89, "error": 0.01, "type": "[1,4] hydrogen shift"}, {"product": "[CH-]=CC(O)CC=C", "barrier": 0.98, "reaction_energy": 0.84, "error": 0.01, "type": "[1,4] hydrogen shift"}, {"product": "C=CC1C[CH-]CO1", "barrier": 1.01, "reaction_energy": 0.95, "error": 0.01, "type": "ring closure (ring of 5)"}, {"product": "C=CCO/C=C\\[CH2-]", "barrier": 1.54, "reaction_energy": 1.2, "error": 0.01, "type": "[2,3] sigmatropic shift"}, {"product": "C=[C-]C(O)CC=C", "barrier": 1.71, "reaction_energy": 0.91, "error": 0.01, "type": "[1,3] hydrogen shift"}]}

---

{"reactant": "C#C[BH-]1[NH2+]C1(N)NC(C)C", "reactions_ev": [{"product": "C#C[BH-]1NC1(N)[NH2+]C(C)C", "barrier": 1.7, "reaction_energy": 0.66, "error": 0.03, "type": "[1,3] hydrogen shift"}]}

---

{"reactant": "CCCCC(C)(S)CF", "reactions_ev": [{"product": "C=C(CF)CCCC.S", "barrier": 2.89, "reaction_energy": 0.98, "error": 0.03, "type": "loss of hydrogen sulfide"}, {"product": "CCC/C=C(\\C)CF.S", "barrier": 3.02, "reaction_energy": 0.9, "error": 0.03, "type": "loss of hydrogen sulfide"}, {"product": "CCCCC(C)=S.CF", "barrier": 3.67, "reaction_energy": 0.96, "error": 0.03, "type": "loss of fluoromethane"}, {"product": "CC(=S)CF.CCCC", "barrier": 3.88, "reaction_energy": 0.93, "error": 0.09}, {"product": "CC1(CF)CS1.CCC", "barrier": 4.03, "reaction_energy": 0.81, "error": 0.03}]}